Calculated reactions, lowest barriers found (gas phase, electronic energies; products apart; closed-shell steps only)

reaction, barrier, reaction energy (kJ/mol)
CC#CC=C=C=O>>C=C=C=CC=C=O  232 ± 1  -22 ± 1
CC#CC=C=C=O>>O=C=C=CC1=CC1  296 ± 1  +85 ± 1
C#CC(CC)NC(S)=C=C>>C=C(C=C=CCC)C(=N)S  100 ± 3  -128 ± 3
C#CC(CC)NC(S)=C=C>>C#CC(CC)[NH2+]C([S-])=C=C  137 ± 3  +69 ± 3
C#CC(CC)NC(S)=C=C>>C#CC(CC)/N=C(\S)C=C  194 ± 3  -92 ± 3
C#CC(CC)NC(S)=C=C>>C=C1C(=C)C(CC)NC1=S  209 ± 3  -295 ± 3
C#CC(CC)NC(S)=C=C>>C=C.C=C=CNC(S)=C=C  248 ± 3  +108 ± 3
CCNC(OC)C(C)C>>CC/N=C\C(C)C.CO  226 ± 3  +69 ± 3
CCNC(OC)C(C)C>>CC(C)C=O.CCNC  295 ± 3  +36 ± 3
CCNC(OC)C(C)C>>C.C=NC(OC)C(C)C  380 ± 9  +69 ± 3
CCNC(OC)C(C)C>>CC(C)C=N.CCOC  393 ± 3  +70 ± 3
CCNC(OC)C(C)C>>C.CCNC(=O)C(C)C  405 ± 3  -91 ± 3